Calculated start, saddle point and product (electronic energies, gas phase; from a machine-learned potential, ±0.6 kcal/mol)

C/N=C/OCC=C(C)C → C=CC(C)(C)N(C)C=O ([3,3] sigmatropic shift)

Reactant (Å):
C -0.092 -3.683 -0.340
N 0.537 -2.933 0.728
C 0.770 -1.721 0.485
O 1.379 -0.941 1.400
C 1.520 0.431 1.001
C 0.212 1.150 1.031
C -0.426 1.708 -0.005
C 0.069 1.720 -1.422
C -1.747 2.394 0.190
H -0.332 -3.071 -1.218
H -1.012 -4.134 0.030
H 0.567 -4.492 -0.651
H 0.515 -1.219 -0.456
H 2.003 0.481 0.026
H 2.204 0.850 1.735
H -0.259 1.191 2.007
H -0.686 1.286 -2.080
H 0.997 1.173 -1.564
H 0.226 2.746 -1.756
H -1.701 3.422 -0.174
H -2.042 2.409 1.236
H -2.526 1.890 -0.385

Transition state (Å), 34.1 kcal/mol above it:
C -0.664 -2.063 -0.703
N 0.044 -1.343 0.342
C 1.355 -1.309 0.167
O 2.162 -0.808 0.999
C 1.877 1.218 0.953
C 0.521 1.235 1.176
C -0.400 0.851 0.204
C -0.140 1.032 -1.262
C -1.843 0.780 0.591
H -0.062 -2.234 -1.603
H -1.569 -1.529 -0.995
H -0.984 -3.030 -0.312
H 1.763 -1.683 -0.790
H 2.295 1.296 -0.038
H 2.563 1.399 1.765
H 0.181 1.227 2.203
H -0.680 0.293 -1.850
H 0.914 0.977 -1.518
H -0.513 2.016 -1.558
H -2.300 1.759 0.428
H -1.954 0.509 1.637
H -2.388 0.064 -0.019

Product (Å), at -16.1 kcal/mol:
C -1.129 -1.936 -0.345
N -0.029 -1.125 0.140
C 1.157 -1.740 0.400
O 2.217 -1.182 0.597
C 1.310 2.131 1.110
C 0.620 0.995 1.147
C -0.064 0.345 -0.035
C 0.575 0.706 -1.371
C -1.520 0.820 -0.013
H -1.321 -1.763 -1.406
H -2.044 -1.740 0.209
H -0.870 -2.984 -0.216
H 1.056 -2.836 0.431
H 1.522 2.649 0.187
H 1.705 2.562 2.019
H 0.444 0.502 2.097
H 0.062 0.180 -2.177
H 1.627 0.427 -1.375
H 0.490 1.774 -1.565
H -1.522 1.905 -0.092
H -2.010 0.547 0.921
H -2.095 0.415 -0.845

Bond lengths, start to saddle to product (Å; atoms in order): O4–C5 1.44, 2.05, 3.47; N2–C7 4.80, 2.24, 1.48